Calculated reactions, lowest barriers found (electronic energies, gas phase; machine-learned potential, ±0.3 kcal/mol)

From C=C/C=C(\O)C=O

| product | barrier (kcal/mol) | reaction energy (kcal/mol) |
|---|---|---|
| C/C=C\C(=O)C=O | 33.6 | 3.2 |
| O=CC1(O)C=CC1 | 60.8 | 22.9 |